Isomers by computed energy, kcal/mol (gas phase, no zero-point energy; best shapes found; ±0.6 kcal/mol)

| isomer | energy |
|---|---|
| C=CC1COC(=C)C1 | 0 |
| C=C(C)[C@H]1C[C@H]1C=O | 5 |
| C#COCC(C)C=C | 43 |
| C=[C-]/[O+]=C\C(C)C=C | 81 |

| isomer | energy |
|---|---|
| FC(F)/C=C/CBr | 0 |
| FC(F)[C@H]1C[C@@H]1Br | 7 |
| F/C=C/C(F)CBr | 7 |

| isomer | energy |
|---|---|
| C/C=N/C(Cl)(C#N)ONC=O | 0 |
| C=CN1OCNOC1(Cl)C#N | 47 |
| C=CN(O)C(Cl)(C#N)ON=C | 50 |
| C=CN1OCN2OC1(Cl)C2=N | 64 |
| C=CN1OC[NH+]([O-])C1(Cl)C#N | 72 |
| C=CN(OCN=O)C(Cl)=C=N | 88 |
| C=C=NOCNOC(Cl)=C=N | 95 |

| isomer | energy |
|---|---|
| OCN=C=C1N=C(C=S)ON1 | 0 |
| O=NC(=C=NCO)/N=C/C=S | 12 |
| O=NC(=C=NCO)/N=C1/CS1 | 19 |
| O=NC(=C=NCO)N=C=CS | 23 |

| isomer | energy |
|---|---|
| ClC/C=C/CBr | 0 |
| C=CC(Br)CCl | 0 |
| Cl[C@H]1C[C@@H]1CBr | 7 |

| isomer | energy |
|---|---|
| CC1=CCC=C(C)C1(C)N | 0 |
| CC1=CCC=C(C)C1CN | 2 |
| CC1=CCC[C@]2(C)C[C@]12N | 8 |
| C[C@]1(N)[C@]2(C)C=CC[C@]12C | 13 |
| C[C@]1(N)[C@@]2(C)C=CC[C@@]12C | 13 |
| C/C=C/C/C=C(/C)C(C)=N | 17 |

| isomer | energy |
|---|---|
| C/N=C(\C)SSC=N | 0 |
| CN1NCSCC1=S | 10 |
| CC(=S)N(C)NC=S | 11 |
| C=NC(=C)SSCN | 12 |
| C=C1SSCNN1C | 21 |
| C=C1N(C)NCS1=S | 35 |

| isomer | energy |
|---|---|
| C=CC1=CC=CC(F)O1 | 0 |
| F[C@H]1OC2=CC[C@@H]1C=C2 | 52 |
| F[C@H]1OC2=C[C@@H]3[C@H]1C[C@H]23 | 75 |

| isomer | energy |
|---|---|
| C=C1OC(OC)=CCC1=O | 0 |
| C=C1OC(OC)=CC=C1O | 1 |
| C=CC1(OC)CC(=C=O)O1 | 39 |

| isomer | energy |
|---|---|
| C=CC1=NCNC=C1 | 0 |
| C=C/C(=C/C=N)N=C | 17 |
| C=C/C(C=C=N)=N/C | 24 |